Calculated reaction path (electronic energies, gas phase; ±0.6 kcal/mol)

CC(=O)/C(N)=N\CCN → C/C(O)=C(N)/N=C\CN ([1,5] hydrogen shift)

Start (Å)
C 0.947 -1.550 -1.865
C -0.444 -1.408 -1.317
O -1.223 -2.332 -1.247
C -0.910 -0.015 -0.920
N -1.926 0.436 -1.736
N -0.431 0.709 0.009
C 0.641 0.207 0.851
C 0.408 0.685 2.281
N 0.377 2.130 2.443
H 1.671 -1.002 -1.269
H 0.953 -1.111 -2.866
H 1.211 -2.601 -1.929
H -2.553 -0.284 -2.057
H -2.390 1.257 -1.380
H 0.715 -0.887 0.851
H 1.595 0.613 0.498
H -0.544 0.282 2.629
H 1.186 0.276 2.927
H 1.285 2.522 2.225
H -0.270 2.516 1.767

Saddle point (Å), 42.8 kcal/mol above the start
C 0.418 -1.881 -2.151
C 0.240 -1.055 -0.915
O 0.792 -1.483 0.170
C -0.195 0.295 -0.992
N -0.783 0.771 -2.173
N 0.388 1.179 -0.196
C 0.833 0.812 1.034
C -0.180 0.316 2.074
N -0.819 1.386 2.827
H 1.466 -2.173 -2.218
H 0.130 -1.332 -3.043
H -0.172 -2.795 -2.081
H -1.640 0.297 -2.410
H -0.928 1.768 -2.119
H 1.192 -0.502 0.719
H 1.555 1.512 1.448
H -0.946 -0.264 1.561
H 0.308 -0.352 2.784
H -0.137 1.883 3.383
H -1.223 2.061 2.191

Product (Å), 17.1 kcal/mol from the start
C 0.316 -2.017 -1.898
C 0.648 -0.944 -0.925
O 1.393 -1.416 0.123
C 0.312 0.352 -1.041
N -0.343 0.830 -2.210
N 0.765 1.345 -0.132
C 0.424 1.295 1.100
C -0.499 0.317 1.782
N -1.391 0.936 2.754
H 1.231 -2.427 -2.329
H -0.318 -1.630 -2.686
H -0.193 -2.830 -1.382
H -1.102 1.449 -1.957
H 0.300 1.377 -2.770
H 1.768 -0.665 0.595
H 0.810 2.093 1.737
H -1.088 -0.208 1.029
H 0.090 -0.448 2.293
H -0.868 1.385 3.493
H -1.959 1.649 2.317

Bond lengths, start to saddle to product (Å; atoms in order): C7–H15 1.10, 1.40, 2.43; O3–H15 3.20, 1.19, 0.96